Lowest calculated barriers found (electronic energies, gas phase; relative to separate molecules)

Start: CC1=C(CN)N1.N=C/C(O)=C\O

| product | barrier (kJ/mol) | reaction energy (kJ/mol) | kind |
|---|---|---|---|
| CC1=[NH+][C@@]1(CN)[C@@H](O)/C(O)=C/[NH-] | 22 ± 4 | -30 ± 9 | addition |
| C[C@@H]1N[C@@]1(CN)[C@](O)(C=N)C=O | 51 ± 4 | -263 ± 4 | addition |
| C[C-]1[NH2+][C@@]1(CN)[C@@](O)(C=N)C=O | 54 ± 4 | -48 ± 4 | addition |